Addition, calculated (gas phase, electronic energies; relative to separate molecules; closed-shell steps only; from a machine-learned potential)

(barrier; kcal/mol)
C#CC=C=O.P | C#CCC(=O)P | 44 ± 1
C=CN(C)C.c1ccncc1 | C=CN(C)CN1C=CCC=C1 | 68 ± 2
BrCCC1=CC1.S=C1[C@H]2C[C@@]12Cl | S[C@@]1(C2(CCBr)C=C2)[C@H]2C[C@]21Cl | 26 ± 1
C=CN(C)C.C=P(C)(C)C | C=P(C)(C)CC(C)N(C)C | 41 ± 1
Br.O=C=CC1CC1 | O=C(Br)CC1CC1 | 9 ± 1
C=CO.O=C=Cc1ccncc1 | C=C(O)C1C=NCC=C1C=C=O | 61 ± 1
N#CCC=C=O.c1ccncc1 | O=C=CC=C=NC1CC=CC=N1 | 60 ± 1
CN(C)/C=C/OC(F)(F)F.CS | CSC(COC(F)(F)F)N(C)C | 27 ± 1
NC=C=O.c1ccoc1 | O=C=CNC1C=CCO1 | 56 ± 1
C1=CC2=C(CC2)O1.FC1C=CNO1 | FC1=C[C@H]([C@H]2CC3=C(CC3)O2)NO1 | 51 ± 1
C/C=C\SP.C[C@H]1N=N[C@H]1C | CC[C@H](SP)N1N=C(C)[C@H]1C | 33 ± 1
CC(=O)OC=C=O.O | CC(=O)OCC(=O)O | 44 ± 1
Br.CN(C)/C=C/c1ccncc1 | CN(C)C/C=C1/C=CN=CC1Br | 38 ± 1
CC#C/C=C/N(C)C.O=CO | CC(=C=CCN(C)C)C(=O)O | 51 ± 1
C=CCC=C=O.CC(=O)O | C=CC/C=C(\O)OC(=C)O | 38 ± 1